Calculated relative energies of isomers, kcal/mol (gas phase, no zero-point energy; best shapes found)

CC(=S)COC1=NCOS1 < CC(=S)COC(=S)N1CO1 < C/C(S)=C\OC(=S)N1CO1 < CC1=[S+]S/C(=N\C[O-])OC1
0.0, 42.2 ± 0.7, 44.8 ± 0.7, 56.7 ± 2.1

C=C1CO[C@@H](N)[C@@H]1N < C=C(CO)/C(N)=C/N < C=C(CO)C(N)C=N < C=CCOC(N)C=N < C=C(CO)C(N)[C]N
0.0, 5.4 ± 0.6, 11.6 ± 0.6, 17.4 ± 0.6, 40.2 ± 0.6